Calculated start, saddle point and product (gas phase, no zero-point energy; machine-learned potential, ±0.8 kcal/mol)

C=N[C@@](N)(C(=C)S)[C@H](C)C=O → C=N[C@@]1(N)C(=S)C[C@H](O)[C@H]1C

23
reactant, positions in Å
C 1.94 -1.44 -0.66
N 1.18 -0.83 0.15
C -0.11 -0.34 -0.33
N -0.31 -0.52 -1.76
C -1.21 -1.10 0.40
C -0.98 -2.16 1.18
S -2.89 -0.61 0.10
C -0.16 1.16 0.08
C 1.05 1.95 -0.41
C -0.26 1.29 1.58
O -1.24 1.74 2.14
H 1.67 -1.64 -1.69
H 2.90 -1.79 -0.28
H 0.13 0.22 -2.29
H -1.30 -0.49 -1.97
H -1.80 -2.67 1.67
H 0.02 -2.53 1.33
H -2.83 0.57 0.73
H -1.08 1.58 -0.34
H 1.21 1.81 -1.48
H 1.95 1.64 0.10
H 0.90 3.01 -0.24
H 0.62 0.95 2.15

23
transition state, 29 kcal/mol above the reactant
C 1.68 -1.65 -1.40
N 1.17 -1.04 -0.42
C -0.13 -0.39 -0.59
N -0.60 -0.40 -1.95
C -1.14 -1.05 0.36
C -0.65 -1.43 1.58
S -2.82 -0.77 0.11
C -0.04 1.04 0.07
C 1.35 1.66 0.10
C -0.62 0.94 1.47
O -1.83 1.28 1.69
H 1.19 -1.71 -2.37
H 2.64 -2.14 -1.26
H -0.21 0.38 -2.48
H -1.61 -0.30 -1.95
H -1.34 -1.69 2.37
H 0.41 -1.57 1.73
H -2.49 0.67 0.97
H -0.73 1.68 -0.49
H 1.78 1.69 -0.90
H 2.01 1.07 0.73
H 1.30 2.67 0.48
H 0.04 0.86 2.33

23
product, -15 kcal/mol relative to the reactant
C 1.65 -1.78 -1.24
N 0.94 -1.30 -0.30
C -0.20 -0.46 -0.64
N -0.43 -0.29 -2.05
C -1.34 -1.11 0.16
C -1.24 -0.62 1.58
S -2.47 -2.08 -0.46
C -0.03 0.88 0.10
C 1.24 1.64 -0.22
C -0.19 0.50 1.57
O -0.52 1.60 2.40
H 1.46 -1.56 -2.29
H 2.49 -2.41 -0.98
H -1.03 0.50 -2.21
H -0.91 -1.11 -2.41
H -2.21 -0.25 1.92
H -0.97 -1.44 2.25
H -1.36 1.96 2.11
H -0.91 1.49 -0.17
H 1.29 1.89 -1.28
H 2.11 1.04 0.03
H 1.27 2.56 0.35
H 0.76 0.14 1.95

Bond lengths, start to saddle to product (Å; atoms in order): S7–H18 1.34, 1.71, 4.91; C6–C10 3.55, 2.37, 1.54; O11–H18 2.43, 1.15, 0.96